Easiest reactions found, calculated (gas phase, electronic energies; relative to separate molecules; products in contact)

Reactions of CO[P+](O)(O)OCO
1. C=O.CO[P+](O)(O)O; ΔE = -0.5 ± 0.6 kcal/mol   barrier 22.6 ± 0.6 kcal/mol
2. COP(=O)([OH2+])OCO; ΔE = 27.3 ± 0.6 kcal/mol   barrier 53.2 ± 0.6 kcal/mol
3. OCO.O[P+]1(O)CO1; ΔE = 54.1 ± 0.6 kcal/mol   barrier 88.4 ± 0.7 kcal/mol
Reactions of C#CC(O)CCl.CCC(C)N=S
1. CCC(C)NSC=C=C(O)CCl; ΔE = -37.8 ± 2.2 kcal/mol   barrier 13.4 ± 2.2 kcal/mol
2. C#C[C@H](O)CN(SCl)[C@@H](C)CC; ΔE = -34.6 ± 2.2 kcal/mol   barrier 32.9 ± 2.2 kcal/mol
3. C#C[C@H](CCl)OSN[C@H](C)CC; ΔE = -23.4 ± 2.2 kcal/mol   barrier 36.3 ± 2.2 kcal/mol
Reactions of C/C=C(/CC(C=O)NC)NC
1. C/N=C1\C[C@H](NC)[C@@H](O)[C@H]1C; ΔE = -12.4 ± 0.8 kcal/mol   barrier 33.6 ± 0.8 kcal/mol
Reactions of C=C=COc1conn1
1. C#CCC1ON=NC1=O; ΔE = -9.9 ± 0.6 kcal/mol   barrier 31.9 ± 0.7 kcal/mol
2. C#C[C@H]1O[C@@]12CON=N2; ΔE = 17.3 ± 0.6 kcal/mol   barrier 58.9 ± 0.7 kcal/mol